Lowest calculated barriers found (gas phase, electronic energies; reactants and products apart; closed-shell steps only; from a machine-learned potential)

# CN[C@@H]1N=C(N)C(=O)C[C@@H]1C
  CN[C@@H]1NC(=N)C(=O)C[C@@H]1C   activation energy 50.1 ± 0.8 kcal/mol; ΔE 3.0 ± 0.8 kcal/mol  ([1,3] hydrogen shift)
  C=CC(/N=C(/N)C(=C)O)NC   activation energy 68.0 ± 0.8 kcal/mol; ΔE 34.2 ± 0.8 kcal/mol
  CNC1=NC(N)=C(O)CC1C   activation energy 71.8 ± 0.8 kcal/mol; ΔE 3.7 ± 0.8 kcal/mol  ([1,5] hydrogen shift)
  CCCC(=O)/C(N)=N\C=N\C   activation energy 103.3 ± 0.8 kcal/mol; ΔE 14.3 ± 0.8 kcal/mol
# C/N=C1/NOCC(CS)=C1C
  CNC1=C(C)C2(CON1)CS2   activation energy 48.1 ± 0.8 kcal/mol; ΔE -0.1 ± 0.8 kcal/mol
  C=C1CON/C(=N/C)C1=C.S   activation energy 55.0 ± 0.8 kcal/mol; ΔE 21.1 ± 0.8 kcal/mol  (loss of hydrogen sulfide)
  C/N=C1/NOC[C@@]2(CS2)[C@H]1C   activation energy 55.8 ± 0.8 kcal/mol; ΔE -3.2 ± 0.8 kcal/mol
  C[N-]C1=C(C)C(CS)=CO[NH2+]1   activation energy 58.1 ± 0.8 kcal/mol; ΔE 38.7 ± 0.8 kcal/mol  (hydrogen shift)
# OCC#C/C(S)=C\S
  OCC=C=C(S)C=S   activation energy 30.2 ± 0.6 kcal/mol; ΔE -3.3 ± 0.6 kcal/mol  ([1,5] hydrogen shift)
  OCC#CC(=S)CS   activation energy 57.1 ± 0.6 kcal/mol; ΔE 1.3 ± 0.6 kcal/mol  ([1,3] hydrogen shift)
  OCc1cc([S-])c[sH+]1   activation energy 57.1 ± 0.6 kcal/mol; ΔE 5.6 ± 0.6 kcal/mol
  OCC=C=C1SC1S   activation energy 59.1 ± 2.1 kcal/mol; ΔE 9.9 ± 0.6 kcal/mol
  OC=C=C=C(S)CS   activation energy 68.5 ± 0.6 kcal/mol; ΔE 7.1 ± 0.6 kcal/mol  ([1,5] hydrogen shift)
  SCC(S)=C=C1CO1   activation energy 70.4 ± 0.6 kcal/mol; ΔE 24.3 ± 0.6 kcal/mol
# C=C(OCC)/C(=C\Cl)CN
  CCOC1=C(CN)C(Cl)C1   activation energy 48.9 ± 0.7 kcal/mol; ΔE 0.9 ± 0.7 kcal/mol  (ring closure (ring of 4))
  C=C.CC(=O)/C(=C\Cl)CN   activation energy 51.2 ± 0.7 kcal/mol; ΔE 6.7 ± 0.7 kcal/mol  (loss of ethylene)
  CCO/C(C)=C1/[C@@H](N)[C@@H]1Cl   activation energy 64.3 ± 0.7 kcal/mol; ΔE 12.8 ± 0.7 kcal/mol
  C#C/C(=C\Cl)CN.CCO   activation energy 79.6 ± 0.7 kcal/mol; ΔE 31.4 ± 0.7 kcal/mol  (loss of ethanol)
# N=C1CONC=C=N1
  N=CC1=NC(=N)CO1   activation energy 18.6 ± 0.7 kcal/mol; ΔE -81.7 ± 0.6 kcal/mol  ([1,3] shift of a group)
  N#CCNOCC#N   activation energy 56.2 ± 0.6 kcal/mol; ΔE -41.0 ± 0.6 kcal/mol
  NC1=CONC=C=N1   activation energy 68.4 ± 0.6 kcal/mol; ΔE 8.6 ± 0.6 kcal/mol  ([1,3] hydrogen shift)
# C=NC#CC#N.FC1C=NC1
  N#CC1=C=NCN2C[C@@H](F)[C@H]12   activation energy 4.8 ± 0.8 kcal/mol; ΔE -30.4 ± 0.8 kcal/mol  ([4+2] cycloaddition)
  N#CC1=C=NCN2C[C@@H](F)[C@@H]12   activation energy 8.0 ± 0.8 kcal/mol; ΔE -29.9 ± 0.8 kcal/mol  ([4+2] cycloaddition)
  CN(C#CC#N)[C@@H]1N=C[C@H]1F   activation energy 39.9 ± 0.8 kcal/mol; ΔE -22.5 ± 0.8 kcal/mol  (addition)